[1,3] hydrogen shift: 15 computed examples (gas phase, electronic energies; closed-shell steps only; from a machine-learned potential)

(reaction energy, barrier; kJ/mol)
- Nc1ccc(O)o1 → N=C1CC=C(O)O1: 1 ± 2, 324 ± 2
- CC(=O)OCOC(=O)CC1CC1 → C=C(O)OCOC(=O)CC1CC1: 111 ± 2, 310 ± 2
- CC(=O)NCOC(=O)CS(C)(=O)=O → C=S(=O)(O)CC(=O)OCNC(C)=O: 185 ± 4, 280 ± 4
- NC(=O)c1ccc(N)o1 → N=C1CC=C(C(N)=O)O1: 25 ± 3, 344 ± 3
- CP(C)COC(=O)Cc1ccco1 → CP(C)CO/C(O)=C/c1ccco1: 74 ± 4, 308 ± 4
- CCCC(=O)OCB(O)O → CC/C=C(\O)OCB(O)O: 123 ± 3, 342 ± 3
- C=C(S)C#C/C(F)=C/N → C=C([S-])C=C=C(F)C=[NH2+]: 152 ± 9, 205 ± 9
- CC(C)COC(=O)CS(C)=O → [CH2-][S+](O)CC(=O)OCC(C)C: 121 ± 3, 216 ± 3
- CS/C(N)=C(/C)C(C)Br → CSC(=N)[C@@H](C)[C@@H](C)Br: -21 ± 3, 247 ± 3
- N=C1COCC1Cl → NC1=C(Cl)COC1: -4 ± 2, 314 ± 2
- CNC1(C)SC(=O)NCP1O → CNC1(C)SC(O)=NCP1O: 41 ± 3, 173 ± 3
- CC(S)N(C)C(N)=C=S → CC([S-])[NH+](C)C(N)=C=S: 100 ± 3, 133 ± 3
- SC1N=CCS1 → [S-]C1[NH+]=CCS1: 109 ± 2, 155 ± 2
- COC(F)([SiH3])CCl → C[OH+]C(F)([SiH2-])CCl: 270 ± 2, 275 ± 2
- C=CCc1ccc(C(C)(C)C)o1 → C/C=C/c1ccc(C(C)(C)C)o1: -26 ± 2, 322 ± 2